Computed reactions, easiest found (gas phase, electronic energies; products apart, ions in contact; closed-shell steps only; from a machine-learned potential)

reaction, barrier, reaction energy (kJ/mol)
CN1C[C@@H](O)[C@]1(Cl)CF -> CN([C]CF)CC=O.Cl | 182 ± 3 | 184 ± 3
CN1C[C@@H](O)[C@]1(Cl)CF -> C/N=C(\CF)C(O)CCl | 260 ± 3 | -21 ± 3
CN1C[C@@H](O)[C@]1(Cl)CF -> C[NH+]1CC(O)/C1=C/F.[Cl-] | 297 ± 3 | 120 ± 3
CN1C[C@@H](O)[C@]1(Cl)CF -> CN1C=CC1(Cl)CF.O | 356 ± 3 | 106 ± 3
CN1C[C@@H](O)[C@]1(Cl)CF -> CN(C)C(Cl)(C=O)CF | 362 ± 3 | -8 ± 3
CC1(C)CC/C(=C\F)OC1=O -> CC(C)(CC=C=CF)C(=O)O | 347 ± 3 | 81 ± 3
CC1(C)CC/C(=C\F)OC1=O -> CC(=O)C1(C)CC/C(=C\F)O1 | 382 ± 9 | 42 ± 3
CC1(C)CC/C(=C\F)OC1=O -> C[C@@]12CC[C@@](CF)(C1)OC2=O | 400 ± 3 | -80 ± 3
CC1(C)CC/C(=C\F)OC1=O -> CC[C@@]1(C)C[C@@H](F)[C]OC1=O | 532 ± 3 | 218 ± 3
CPSC(C)(C)F -> CC(C)=S.CPF | 220 ± 2 | 53 ± 2
CPSC(C)(C)F -> C=C(C)SPC.F | 224 ± 2 | 71 ± 2
CPSC(C)(C)F -> C=P.CC(C)(F)S | 300 ± 2 | 166 ± 2
CPSC(C)(C)F -> CC(C)(F)SCP | 392 ± 9 | 67 ± 2